Lowest calculated barriers found (electronic energies, gas phase; relative to separate molecules; products in contact; machine-learned potential)

# CC(=O)C(=N)Cl.CNC(=S)CCl
  CNC1(CCl)OC(C)=C(Cl)NS1   Ea = 37 ± 1 kcal/mol   energy change 11 ± 1 kcal/mol
  C/C([O-])=C(/N)Cl.C=[NH+]C(=S)CCl   Ea = 47 ± 2 kcal/mol   energy change 38 ± 2 kcal/mol
  CN(C(=S)CCl)C(C)(O)C(=N)Cl   Ea = 48 ± 1 kcal/mol   energy change -4 ± 1 kcal/mol
  C/N=C(/CCl)SNC(Cl)C(C)=O   Ea = 52 ± 1 kcal/mol   energy change 9 ± 1 kcal/mol